Calculated start, saddle point and product (gas phase, no zero-point energy; machine-learned potential, ±0.7 kcal/mol)

CC(C)C=C=C1CCCC1 → C[C@H]1C[C@H]1C=C1CCCC1

Reactant (Å):
C 1.4 2.1 0.3
C 1.9 1.2 1.5
C 3.4 0.8 1.4
C 1.1 -0.1 1.5
C 0.1 -0.4 0.7
C -0.9 -0.7 -0.1
C -0.7 -1.5 -1.4
C -2.1 -1.2 -2.1
C -3.1 -1.2 -1.0
C -2.3 -0.3 0.1
H 1.6 1.6 -0.6
H 2.0 3.0 0.4
H 0.4 2.4 0.4
H 1.7 1.7 2.4
H 4.0 1.7 1.4
H 3.6 0.3 0.4
H 3.7 0.1 2.2
H 1.3 -0.8 2.3
H 0.1 -1.1 -2.0
H -0.6 -2.5 -1.2
H -2.3 -2.0 -2.9
H -2.1 -0.3 -2.7
H -3.3 -2.2 -0.6
H -4.1 -0.8 -1.3
H -2.5 0.8 -0.2
H -2.7 -0.5 1.1

Transition state (Å), 58.4 kcal/mol above it:
C 1.6 2.3 0.6
C 1.9 1.3 1.7
C 3.3 0.7 1.6
C 0.8 0.2 1.4
C 0.2 0.2 0.3
C -0.8 -0.5 -0.4
C -0.6 -1.3 -1.6
C -2.0 -1.4 -2.2
C -3.0 -1.4 -1.0
C -2.3 -0.4 -0.1
H 0.7 1.2 -0.3
H 2.4 2.7 -0.0
H 0.8 3.1 0.8
H 1.7 1.7 2.7
H 4.0 1.5 1.8
H 3.4 0.3 0.6
H 3.4 -0.1 2.3
H 0.6 -0.6 2.2
H 0.1 -0.9 -2.3
H -0.2 -2.3 -1.3
H -2.2 -2.3 -2.8
H -2.2 -0.6 -2.8
H -3.0 -2.4 -0.5
H -4.0 -1.1 -1.2
H -2.6 0.7 -0.4
H -2.5 -0.5 1.0

Product (Å), at -3.8 kcal/mol:
C 1.2 2.6 0.9
C 1.6 1.5 1.9
C 2.9 0.7 1.6
C 0.4 1.3 0.9
C 0.5 0.4 -0.2
C -0.5 -0.5 -0.6
C -0.4 -1.4 -1.8
C -1.9 -1.7 -2.1
C -2.5 -1.8 -0.8
C -1.8 -0.6 0.0
H 1.4 0.4 -0.8
H 1.8 2.8 0.1
H 0.7 3.4 1.4
H 1.3 1.6 2.9
H 3.7 1.2 2.2
H 3.1 0.7 0.6
H 2.8 -0.3 2.0
H -0.6 1.3 1.4
H 0.1 -0.9 -2.7
H 0.1 -2.3 -1.6
H -2.0 -2.6 -2.8
H -2.3 -0.8 -2.7
H -2.2 -2.7 -0.3
H -3.6 -1.7 -0.8
H -2.4 0.3 -0.1
H -1.8 -0.9 1.1

Bond lengths, start to saddle to product (Å; atoms in order): C1-H11 1.09, 1.78, 2.80; C1-C4 2.52, 2.42, 1.51; C5-H11 2.83, 1.18, 1.09


COP(=O)(Cc1cccs1)OC → COP(O)(=Cc1cccs1)OC ([1,3] hydrogen shift)

Reactant (Å):
C -1.2 0.0 1.0
P 0.0 1.3 0.7
O 0.0 2.4 1.6
O -0.3 1.6 -0.8
C 0.5 2.7 -1.5
O 1.4 0.5 0.5
C 2.2 0.4 1.7
C -1.2 -1.1 -0.0
C -0.4 -2.2 -0.1
C -0.7 -3.1 -1.2
C -1.8 -2.6 -1.9
S -2.4 -1.2 -1.2
H -2.2 0.5 1.0
H -1.0 -0.4 2.0
H 0.6 3.5 -0.8
H 1.5 2.3 -1.7
H -0.1 3.0 -2.4
H 2.3 1.4 2.2
H 1.8 -0.3 2.4
H 3.2 0.1 1.4
H 0.5 -2.3 0.6
H -0.1 -3.9 -1.4
H -2.3 -3.1 -2.7

Transition state (Å), 62.4 kcal/mol above it:
C -1.3 0.0 0.7
P -0.1 1.2 0.4
O -0.2 1.9 1.8
O -0.3 2.2 -0.8
C 0.6 3.3 -1.1
O 1.3 0.7 0.1
C 2.1 0.2 1.2
C -1.3 -1.3 -0.0
C -0.3 -2.3 0.0
C -0.6 -3.4 -0.8
C -1.8 -3.2 -1.5
S -2.5 -1.7 -1.1
H -2.3 0.5 0.7
H -0.8 0.8 1.9
H 0.7 3.9 -0.3
H 1.6 2.8 -1.4
H 0.2 3.8 -2.0
H 2.4 1.0 1.8
H 1.6 -0.5 1.7
H 3.0 -0.3 0.7
H 0.5 -2.2 0.7
H -0.0 -4.2 -0.9
H -2.3 -3.9 -2.2

Product (Å), at 36.6 kcal/mol:
C -1.4 0.3 0.1
P -0.1 1.3 0.4
O -0.3 2.3 1.6
O 0.5 2.2 -0.7
C 1.6 3.1 -0.5
O 1.3 0.5 0.7
C 1.2 -0.6 1.7
C -1.3 -1.0 -0.6
C -0.3 -1.6 -1.2
C -0.7 -2.9 -1.7
C -1.9 -3.3 -1.4
S -2.7 -2.0 -0.5
H -2.3 0.8 0.3
H -0.9 1.9 2.2
H 1.5 3.7 0.3
H 2.5 2.4 -0.4
H 1.7 3.7 -1.4
H 1.1 -0.2 2.7
H 0.5 -1.3 1.4
H 2.2 -1.0 1.6
H 0.6 -1.1 -1.4
H 0.0 -3.5 -2.3
H -2.5 -4.2 -1.6

Bond lengths, start to saddle to product (Å; atoms in order): C1-H14 1.09, 1.57, 2.70; O3-H14 2.94, 1.24, 0.96


CC(C)=NC(C)/N=C\N → C=C(C)/N=C/C.N=CN

Reactant (Å):
C 0.9 -0.8 -1.5
C -0.6 -0.9 -1.3
C -1.4 -1.5 -2.4
N -1.2 -0.4 -0.3
C -0.4 0.2 0.8
C -1.4 0.5 1.9
N 0.2 1.4 0.3
C 1.3 1.8 0.9
N 1.9 1.2 1.9
H 1.2 -1.6 -2.2
H 1.5 -0.9 -0.6
H 1.2 0.1 -2.0
H -2.5 -1.4 -2.2
H -1.2 -1.0 -3.4
H -1.1 -2.5 -2.6
H 0.3 -0.6 1.1
H -0.9 0.9 2.8
H -1.9 -0.4 2.3
H -2.1 1.2 1.6
H 1.7 2.7 0.5
H 1.4 0.5 2.5
H 2.6 1.7 2.4

Transition state (Å), 43.2 kcal/mol above it:
C 0.9 -0.9 -1.6
C -0.5 -1.0 -1.4
C -1.4 -1.4 -2.5
N -1.1 -0.7 -0.2
C -0.3 -0.2 0.8
C -1.3 0.4 1.9
N 0.5 0.9 0.2
C 1.3 1.6 0.8
N 1.6 1.6 2.1
H 1.2 -1.2 -2.6
H 1.6 -1.1 -0.8
H 0.7 0.6 -0.9
H -2.5 -1.3 -2.2
H -1.2 -0.8 -3.4
H -1.2 -2.5 -2.8
H 0.4 -0.9 1.3
H -0.8 0.8 2.7
H -1.9 -0.5 2.2
H -1.9 1.1 1.4
H 1.9 2.3 0.2
H 1.2 1.0 2.7
H 2.3 2.2 2.5

Product (Å), at 12.3 kcal/mol:
C 0.9 -1.4 -1.0
C -0.4 -1.3 -1.2
C -1.1 -1.9 -2.4
N -1.3 -0.6 -0.4
C -1.3 -0.9 0.9
C -2.1 -0.1 1.9
N 0.6 1.7 1.0
C 1.6 2.4 0.4
N 2.6 2.9 1.2
H 1.6 -1.9 -1.7
H 1.4 -0.9 -0.1
H -0.0 1.5 0.3
H -1.6 -1.1 -3.0
H -0.3 -2.4 -3.0
H -1.8 -2.6 -2.1
H -0.6 -1.7 1.2
H -1.4 0.4 2.5
H -2.7 -0.8 2.5
H -2.7 0.6 1.4
H 1.7 2.6 -0.6
H 2.7 2.5 2.1
H 3.5 3.0 0.7

Changing bonds at start, saddle and product (Å; atoms numbered as listed): C1-H12 1.09, 1.68, 3.27; C5-N7 1.46, 1.49, 3.24; N7-H12 2.79, 1.12, 1.01